Lowest calculated barriers found (electronic energies, gas phase; reactants and products apart; ±2 kJ/mol)

Reactant: C[C@@]1(N)OC(=O)[C@H]1S
Product: C/C(N)=C\S.O=C=O
Barrier: 59 kJ/mol
Reaction energy: -42 kJ/mol

Reactant: C[C@@]1(N)OC(=O)[C@H]1S
Product: CC(N)=O.O=C=CS
Barrier: 157 kJ/mol
Reaction energy: +71 kJ/mol

Reactant: C[C@@]1(N)OC(=O)[C@H]1S
Product: CC(=O)C(S)C(N)=O
Barrier: 231 kJ/mol
Reaction energy: -54 kJ/mol

Reactant: CCC1=C[SiH2]1.[C-]#[N+]/N=C/C=C
Product: [C-]#[N+]N(CC=C)[SiH]1C=C1CC
Barrier: 140 kJ/mol
Reaction energy: -138 kJ/mol